Calculated relative energies of isomers, kcal/mol (gas phase, electronic energies; best shapes found; machine-learned potential, ±0.5 kcal/mol)

N=C1CSCSC1 < N=CC1CSCS1 < C1SCC2(CN2)S1 < [CH2-]/[NH+]=C1\CSCS1 < SCSCC1=NC1
0.0, 2.2, 17.2, 37.1, 40.0

C/C(C=S)=C\SBr < C/C(C=S)=C(/S)Br < C/C(=C/S)C(=S)Br < C[C@]1(C=S)S[C@@H]1Br < CC(Br)(C=S)C=S < C=C(C=S)C(S)Br
0.0, 3.7, 4.1, 4.5, 7.8, 8.1